Computed reactions, easiest found (electronic energies, gas phase; reactants and products apart; from a machine-learned potential, ±1 kcal/mol)

reaction, barrier, reaction energy (kcal/mol)
BO.COc1ccc(CC(=O)F)cc1 >> COc1ccc(CC(F)OBO)cc1  19.4  -43.4
BO.COc1ccc(CC(=O)F)cc1 >> BOC(=O)Cc1ccc(OC)cc1.F  35.9  +1.0
BO.COc1ccc(CC(=O)F)cc1 >> COC1(BO)C=CC(CC(=O)F)=CC1  46.4  +4.4